Calculated reactions and barriers (electronic energies, gas phase; products apart; closed-shell steps only)

C[C:3](C)(C([SiH2]N)=[CH2:4])[N:2](P)C=[CH2:1] → C[C:3](C)=C([SiH2]N)[CH2:4][CH2:1]/C=[N:2]\P ([3,3] sigmatropic shift): broken N2–C3; formed C1–C4; reaction energy -4.8 ± 0.8 kcal/mol; Ea = 49.5 ± 0.8 kcal/mol

C=C([SiH2]N)[C:3](C)([N:2](P)C=[CH2:1])[CH3:4] → C=C([SiH2]N)[C:3](C)=[CH2:4].P/[N:2]=C/[CH3:1] (fragmentation): broken N2–C3, C4–H5; formed C1–H5; reaction energy 16.7 ± 0.8 kcal/mol; Ea = 51.0 ± 0.8 kcal/mol

C=CN(C(C)(C)[C:2]([SiH2]N)=[CH2:3])[PH2:1] → C=CN1C(C)(C)[CH:2]([SiH2]N)[CH2:3][PH:1]1 (rearrangement): broken P1–H4; formed P1–C3, C2–H4; reaction energy -23.4 ± 0.8 kcal/mol; Ea = 53.6 ± 2.1 kcal/mol

C=[CH:1][N:2](P)[C:3](C)(C)C([SiH2]N)=[CH2:4] → C=[C:1]=[N:2]P.C[C:3](C)=C([SiH2]N)[CH3:4] (fragmentation): broken C1–H5, N2–C3; formed C4–H5; reaction energy 23.5 ± 0.8 kcal/mol; Ea = 61.9 ± 0.8 kcal/mol

CN1CCO[C@@H:1]2[CH2:2][C@:3]12F → CN1CCO[C:1](=[CH2:2])[CH:3]1F (rearrangement): broken C1–H4, C2–C3; formed C3–H4; reaction energy -16.2 ± 0.6 kcal/mol; Ea = 67.0 ± 0.7 kcal/mol

CN1CCO[C@@H:1]2[CH2:2][C@:3]12F → CN1CCO[C:1]([CH3:2])=[C:3]1F (rearrangement): broken C1–H4, C2–C3; formed C2–H4; reaction energy -15.8 ± 0.6 kcal/mol; Ea = 68.4 ± 0.6 kcal/mol

C[N:1]1C[CH2:2]O[C@@H]2C[C@@]21F → C[NH+:1]1C[CH-:2]OC2CC21F (hydrogen shift): broken C2–H3; formed N1–H3; reaction energy 77.0 ± 0.7 kcal/mol; Ea = 79.5 ± 0.7 kcal/mol

CN1CCO[C@@H]2[CH2:1][C@@:2]21[F:3] → CN1CCOC2[CH:1]=[C:2]21.[FH:3] (loss of hydrogen fluoride): broken C1–H4, C2–F3; formed F3–H4; reaction energy 39.5 ± 0.6 kcal/mol; Ea = 82.7 ± 0.6 kcal/mol

CN1[C@@]2(F)C[C@H]2[O:3][CH2:2][CH2:1]1 → CN([C@@]1(F)C[C@H]1[OH:3])[CH:1]=[CH2:2] (rearrangement): broken C1–H4, C2–O3; formed O3–H4; reaction energy 3.0 ± 0.6 kcal/mol; Ea = 83.5 ± 0.6 kcal/mol

C=CS/C(=C(\C)[CH:2](OC)[Cl:3])[SH:1] → C=CSC(/C(C)=[CH:2]\OC)=[S:1].[ClH:3] (loss of hydrogen chloride): broken S1–H4, C2–Cl3; formed Cl3–H4; reaction energy 6.2 ± 0.8 kcal/mol; Ea = 20.9 ± 0.8 kcal/mol

COC(Cl)/C(C)=C(/[S:2]C=[CH2:1])[SH:3] → COC(Cl)/C(C)=C1/[S+:2]([CH-][CH3:1])[S:3]1 (rearrangement): broken S3–H4; formed C1–H4, S2–S3; reaction energy 16.9 ± 0.8 kcal/mol; Ea = 41.2 ± 0.8 kcal/mol

COC(Cl)/C(=[C:3](\S)S[CH:2]=[CH2:1])[CH3:4] → CO[C@H](Cl)C([C@@:3]1(S)S[C@H:2]1[CH3:1])=[CH2:4] (rearrangement): broken C4–H5; formed C1–H5, C2–C3; reaction energy -5.0 ± 0.8 kcal/mol; Ea = 41.2 ± 0.8 kcal/mol

C=C[S:1]/[C:2](=C(\C)C(Cl)OC)[SH:3] → C=C[SH:1].COC(Cl)C(C)=[C:2]=[S:3] (fragmentation): broken S1–C2, S3–H4; formed S1–H4; reaction energy 21.4 ± 0.8 kcal/mol; Ea = 43.3 ± 0.8 kcal/mol